Addition: 15 computed examples (gas phase, no zero-point energy; relative to the pair in contact; closed-shell steps only; ±0.5 kcal/mol)

(reaction energy; kcal/mol)
C=[NH2+].CC(=O)[SiH3]>>C/C([SiH3])=[O+]/CN  6
C=CC(C)=O.[CH2-]C#N>>C=C[C-](C)OCC#N  24
CC#[O+].CC(=O)C(=O)O>>C=C(OC(C)=[OH+])C(=O)O  -6
CS(=O)CC=O.[Cl-]>>C/S([O-])=C\C(O)Cl  36
CC(=O)CO.[C-]#N>>CC([O-])(C#N)CO  -2
C=[O+]C.O=CCC(F)(F)F>>C/[O+]=C\OCCC(F)(F)F  -24
CC#[O+].CC(=O)OCC=O>>CC(=O)/[O+]=C(\C)OCC=O  -4
O=CCc1cccs1.[C-]#N>>N#CC1C=CS[C-]1CC=O  27
Nc1ccc(CC=O)cc1.[C-]#N>>N#CC1(N)C=C[C-](CC=O)C=C1  24
C#CCCC=O.C=C[O-]>>C#CC/C=C/OCC[O-]  29
CC(=O)CC(=O)O.O=[N+]=O>>C/C(=C/C(O)=[OH+])O[N+](=O)[O-]  6
CN(C)CC=O.[F-]>>CN(C)CC([O-])F  -1
CC(C)(C)CC=O.[C-]#N>>CC(C)(C)CC([O-])=C=N  25
CC#[O+].O=CCC=O>>CC(=[OH+])O/C=C\C=O  -1
N#CCCC=O.[C-]#N>>N#C/N=[C-]\CCC=O  39